Isomers, calculated energies in kcal/mol (gas phase, electronic energies; best shapes found; from a machine-learned potential, ±0.5 kcal/mol)

isomer,energy
B/C=C(\C)C=C,0.0
BC1CC=C1C,14.5
B=C/C(C)=C\C,14.8
B=C/C(C)=C/C,19.3

isomer,energy
CO/C(F)=C1/OC1=O,0.0
COC(=C=C=O)OF,57.8
COC#CC(=O)OF,67.5

isomer,energy
CC(=C=O)C(O)=S,0.0
CC(=S)C(O)=C=O,17.5
CC(=[SH+])C([O-])=C=O,31.9
C[C@]12S[C@]1(O)C2=O,49.6

isomer,energy
N/N=C/CC(O)O,0.0
N=NCCC(O)O,6.5
NN1CCC(O)O1,27.5
NN(O)CCC=O,35.1

isomer,energy
C/C=C(\CF)CNC=O,0.0
CC1=C(CF)CNC1O,4.1
C/C(C=O)=C(/CN)CF,13.9
C[C@]12O[C@H]1NC[C@@H]2CF,14.6

isomer,energy
COC(=O)C1=NC=CC1,0.0
C=C1CC(C(=O)OC)=N1,27.1
C=C=NC(=C)C(=O)OC,27.7
C=C(C(=O)OC)C1=NC1,36.6
C#C/N=C(/C)C(=O)OC,38.8